Loss of water, calculated (gas phase, electronic energies; products apart; closed-shell steps only; machine-learned potential)

(barrier, reaction energy; kJ/mol)
O=C(O)C/C=C/[C@H]1C[C@H]1F → O.O=C=C/C=C/[C@H]1C[C@H]1F: 332 ± 3, 143 ± 3
CN1OC(F)(Br)N(O)CC1=O → CN1OC(F)(Br)N=CC1=O.O: 275 ± 3, -97 ± 3
C[C@]1(O)CCC[C@H]1N=O → C=C1CCCC1N=O.O: 293 ± 3, 66 ± 3
ON1CCN=C1CCS → O.SCCC1=NCC=N1: 224 ± 9, -109 ± 3
CC[C@H]1N[C@@](C)(O)C1=O → C=C1NC(CC)C1=O.O: 250 ± 3, 71 ± 3
OC[Si@H]1COC[C@@H](O)C1 → O.OC[SiH]1C=CCOC1: 279 ± 3, 55 ± 3
CC[C@](O)(S)[C@H](N)O → CCC(O)(S)C=N.O: 247 ± 2, 55 ± 2
CC(CC1=CNO1)N(C)O → C=NC(C)CC1=CNO1.O: 254 ± 3, -89 ± 3
C[C@H]1CN(C)C[C@@H]1O → CC1C=CN(C)C1.O: 303 ± 2, 44 ± 2
CCC(F)(CN)CCO → C=CC(F)(CC)CN.O: 297 ± 3, 48 ± 3
NC(=[OH+])[BH-](Br)CCO → C=C[BH-](Br)C(N)=[OH+].O: 380 ± 2, 77 ± 2
N[C@H](O)[C@]1([C@H](F)NO)C[C@@H]1S → N=C(F)[C@@]1([C@H](N)O)C[C@@H]1S.O: 273 ± 3, -141 ± 3
C=C(F)[C@](O)(S)S[C@H](C)OC → C=C(F)C(=S)SC(C)OC.O: 145 ± 3, 2 ± 3
C[C@H](N)[C@@H]1[C@@H](O)ON1C → CC(N)C1=CON1C.O: 301 ± 3, 99 ± 3
OCC/C=C\[C@H]1C[C@H]1CCO → C=C[C@@H]1C[C@@H]1/C=C\CCO.O: 310 ± 2, 54 ± 2